Calculated relative energies of isomers, kcal/mol (gas phase, electronic energies; best shapes found)

COC(=O)C(S)C(C)=O < COC(O)C(=S)C(C)=O < CO[C@H]1O[C@]1(S)C(C)=O
0.0, 23.8 ± 0.6, 40.2 ± 0.6

O=C1C[C@](O)(S)[C@@H](O)N1 < N[C@@H]1OC(=O)C[C@]1(O)S < N[C@@H]1OC(O)=C[C@]1(O)S < N[C@H](O)[C@@](O)(S)C=C=O < [NH3+][C@@H]1OC([O-])=C[C@]1(O)S
0.0, 3.1 ± 0.7, 24.6 ± 0.7, 32.9 ± 0.7, 47.5 ± 0.7

O=C(CP(=O)(O)O)NCC(F)(F)F < O=P(O)(O)C/C(O)=N/CC(F)(F)F < O=P(O)(O)C/C(O)=N\CC(F)(F)F < O=P(O)(O)/C=C(/O)NCC(F)(F)F
0.0, 13.9 ± 0.9, 16.2 ± 0.9, 17.6 ± 0.9

CCNCC1=CCCN1 < C=C[C-](CNCC)[NH+]=C < CCNCC1=C[CH-]C[NH2+]1
0.0, 38.1 ± 0.6, 47.5 ± 0.6

Nc1cc(=O)[nH]c(=O)[nH]1 < Nc1cc(=O)[nH]c(O)n1 < Nc1cc(O)nc(=O)[nH]1 < NC1=CC(=O)[NH2+]C([O-])=N1 < [NH3+]c1cc(=O)[nH]c([O-])n1 < N=C1C=C([O-])NC(=O)[NH2+]1
0.0, 6.2 ± 0.6, 10.3 ± 0.6, 34.6 ± 0.6, 38.5 ± 0.6, 48.7 ± 0.6

COC(=O)CNC(=O)CP(C)C < COC(=O)C/N=C(/O)CP(C)C < COC(=O)CN/C(O)=C\P(C)C < COC1(O)CN=C(CP(C)C)O1
0.0, 17.4 ± 0.8, 21.1 ± 0.8, 21.2 ± 0.8

CNC(=O)CN < C/N=C(/O)CN < COC(=N)CN < CN/C(O)=C\N < CNC1(O)CN1 < C[NH2+]/C([O-])=C\N < C[NH2+]/C([O-])=C/N
0.0, 17.1 ± 0.4, 17.6 ± 0.4, 26.3 ± 0.4, 38.3 ± 0.4, 40.1 ± 0.4, 45.8 ± 0.4

O=C1NC(=O)C(c2ccc(Cl)cc2)N1 < O=C=NC(=O)NCc1ccc(Cl)cc1 < O=C1N=C(O)C(c2ccc(Cl)cc2)N1 < NC(=O)C(N=C=O)c1ccc(Cl)cc1 < NC(C(=O)N=C=O)c1ccc(Cl)cc1 < O=C=NC(=O)N/C=C1/C=CC(Cl)=CC1
0.0, 14.5 ± 1.0, 15.8 ± 1.0, 16.3 ± 1.0, 25.5 ± 1.0, 39.7 ± 1.0

O=c1cc(Br)[nH]c(=O)[nH]1 < O=c1cc(Br)nc(O)[nH]1 < O=c1nc(O)cc(Br)[nH]1 < O=c1cc(Br)[nH]c(O)n1
0.0, 8.5 ± 0.6, 10.9 ± 0.6, 17.6 ± 0.6

O=C1CCCCN1CCl < C=CCCC(=O)NCCl < OC1(NCCl)CC=CC1 < CC1CC=C(NCCl)O1 < C=CC/C=C(\O)NCCl
0.0, 16.5 ± 0.6, 25.1 ± 0.6, 25.8 ± 0.6, 38.2 ± 0.6